Ring closure (ring of 5), calculated (electronic energies, gas phase; closed-shell steps only)

(barrier, reaction energy; kcal/mol)
CCC(O)(C=N)C(=C=S)C[SiH3] | CCC1(O)C=[NH+]C([S-])=C1C[SiH3] | 10.7 ± 0.8 | -2.1 ± 0.8
CCC#C/C(=C/C=S)N=N | CCC#CC1=CC([S-])[NH+]=N1 | 16.3 ± 0.7 | +3.5 ± 0.7
C=C=CC(=O)C=N | C=C1C=C([O-])C=[NH+]1 | 20.5 ± 0.5 | -7.6 ± 0.5
CC(=O)N=C=C(Cl)N=O | CC1=N[C]C(Cl)(N=O)O1 | 49.6 ± 0.6 | +44.7 ± 0.6
C/C=C1\OCC=C(Cl)S1 | C[C@@H]1C2=[S+][C-](Cl)[C@@H]1CO2 | 57.8 ± 0.7 | +47.2 ± 2.1
CC(=O)[P+](C)(C)C=N | CC1=P(C)(C)C=[NH+]O1 | 68.2 ± 0.7 | +57.1 ± 0.8